Lowest calculated barriers found (gas phase, electronic energies; relative to separate molecules; products apart, ions in contact; closed-shell steps only; machine-learned potential)

O=C(O)CCC1=CC1

| product | barrier (kcal/mol) | reaction energy (kcal/mol) | kind |
|---|---|---|---|
| O=C1CCC2(CC2)O1 | 54.7 ± 0.4 | -30.3 ± 0.3 |  |
| OC1(O)CCC12C=C2 | 67.6 ± 0.3 | +29.1 ± 0.3 |  |
| O[C@@H]1CCC2=C[C@H]2O1 | 72.4 ± 0.3 | +20.3 ± 0.3 |  |
| CCC1=CC1.O=C=O | 76.5 ± 0.3 | -4.8 ± 0.3 | loss of carbon dioxide |
| OC(O)=CCC1=CC1 | 78.5 ± 0.3 | +25.6 ± 0.3 | [1,3] hydrogen shift |
| O.O=C=CCC1=CC1 | 79.8 ± 0.3 | +39.2 ± 0.3 | loss of water |
| O=C1CC[C@@H]2C[C@H]2O1 | 80.7 ± 0.3 | +6.2 ± 0.3 |  |

CN(OO)OC(=S)CO

| product | barrier (kcal/mol) | reaction energy (kcal/mol) | kind |
|---|---|---|---|
| C=NOO.O=C(S)CO | 20.9 ± 0.6 | -19.9 ± 0.6 |  |
| C=NOC(=S)CO.OO | 42.5 ± 2.1 | -10.3 ± 0.6 |  |

C#CC#CSN=O

| product | barrier (kcal/mol) | reaction energy (kcal/mol) | kind |
|---|---|---|---|
| C#CC(=C=S)N=O | 13.1 ± 0.5 | -7.2 ± 0.5 | [1,3] shift of a group |

CC1(BO)CC1

| product | barrier (kcal/mol) | reaction energy (kcal/mol) | kind |
|---|---|---|---|
| CC1CCB1O | 54.9 ± 0.4 | -4.0 ± 0.4 |  |
| CCC1(C)BO1 | 57.9 ± 0.4 | +20.0 ± 0.4 |  |
| B=O.CC1CC1 | 61.3 ± 0.4 | +15.7 ± 0.4 |  |
| C=CC(C)BO | 63.1 ± 2.1 | -0.7 ± 0.4 |  |
| C/C=C(/C)BO | 64.7 ± 0.6 | -6.6 ± 0.4 |  |
| BO.CC1=CC1 | 66.2 ± 0.4 | +60.3 ± 0.4 |  |
| C=C(BO)CC | 72.2 ± 2.1 | -5.5 ± 0.4 |  |

C[C@@]1(Br)CN[C@@H]1ON

| product | barrier (kcal/mol) | reaction energy (kcal/mol) | kind |
|---|---|---|---|
| CC1(Br)C=[NH+]C1.N[O-] | 53.9 ± 2.2 | +53.1 ± 2.1 | dissociation |

CCC1(O)CO1

| product | barrier (kcal/mol) | reaction energy (kcal/mol) | kind |
|---|---|---|---|
| CCC(=O)CO | 36.0 ± 0.2 | -20.5 ± 0.2 |  |
| CCC(O)C=O | 46.6 ± 0.2 | -16.1 ± 0.2 |  |
| C/C=C(\O)CO | 53.7 ± 0.2 | -9.2 ± 0.2 |  |
| CCC(=O)C=O.[H][H] | 59.2 ± 0.2 | +10.2 ± 0.2 | loss of hydrogen |
| CCC(=O)OC | 61.4 ± 0.2 | -29.9 ± 0.2 |  |
| C/C=C1/CO1.O | 80.8 ± 0.2 | +27.4 ± 0.2 | loss of water |
| C/C=C1\CO1.O | 81.3 ± 0.2 | +28.0 ± 0.2 | loss of water |

FCC1=C=CCCC1Cl

| product | barrier (kcal/mol) | reaction energy (kcal/mol) | kind |
|---|---|---|---|
| C=CC#CCF.C=CCl | 49.2 ± 0.7 | +20.5 ± 0.6 | retro-[4+2] cycloaddition |
| FCC1=CCCC=C1Cl | 49.4 ± 2.1 | -41.5 ± 0.6 | [1,3] shift of a group |
| Cl.FCC1=C=CCC=C1 | 53.2 ± 0.6 | +18.4 ± 0.6 | loss of hydrogen chloride |

CC(C)(C)C=O.Cc1n/c(=N/S)oo1

| product | barrier (kcal/mol) | reaction energy (kcal/mol) | kind |
|---|---|---|---|
| C=C1OO/C(=N\S)N1C(O)C(C)(C)C | 30.1 ± 1.0 | +2.1 ± 1.0 | addition |
| CC(C)C.Cc1n/c(=N/SC=O)oo1 | 65.3 ± 1.0 | -5.4 ± 1.0 |  |